Computed reactions and their energies (gas phase, electronic energies; relative to separate molecules; products apart, ions in contact; closed-shell steps only; from a machine-learned potential)

Start: C[SiH2][SiH](O)C(C)(C)C

| product | reaction energy (eV) |
|---|---|
| CC(C)(C)[SiH]=O.C[SiH3] | +1.74 ± 0.02 |
| C[Si@H]1O[Si@@H]1C(C)(C)C.[H][H] | +1.05 ± 0.02 |
| C[SiH-][SiH]([OH2+])C(C)(C)C | +2.86 ± 0.02 |
| C.CC(C)(C)[SiH]1O[SiH2]1 | +0.88 ± 0.02 |
| CC(C)C.C[SiH2][SiH]=O | +1.67 ± 0.02 |
| C/[SiH]=[SiH]/O.CC(C)C | +2.09 ± 0.02 |
| C[SiH2]C(C)(C)[SiH](C)O | -0.55 ± 0.02 |

---

Start: C[BH-](C)[OH+]Cc1ccc(C#N)cc1

| product | reaction energy (eV) |
|---|---|
| CB(C)O.Cc1ccc(C#N)cc1 | -2.01 ± 0.04 |

---

Start: C[Si](C)(C)C1CO1.NN

| product | reaction energy (eV) |
|---|---|
| CC(CO)[Si](C)(C)NN | -2.11 ± 0.03 |
| C1CO1.C[Si](C)(C)NN | -0.58 ± 0.03 |
| C[Si](C)(C)/C=C/[O-].N[NH3+] | -0.16 ± 0.03 |
| C.C[Si](C)(NN)C1CO1 | -0.67 ± 0.03 |

---

Start: F.FC(F)(F)OC1CO1

| product | reaction energy (eV) |
|---|---|
| OCC(F)OC(F)(F)F | -1.20 ± 0.03 |
| OC(CF)OC(F)(F)F | -1.19 ± 0.03 |
| FC1CO1.OC(F)(F)F | 0.00 ± 0.03 |

---

Start: OCCC1CO1.P

| product | reaction energy (eV) |
|---|---|
| OCCC(P)CO | -1.46 ± 0.02 |
| OCCC(O)CP | -1.60 ± 0.02 |
| CC(CCO)OP | -1.85 ± 0.02 |

---

Start: C=CN(C)OC(=O)Cl

| product | reaction energy (eV) |
|---|---|
| C/N=C/COC(=O)Cl | -1.58 ± 0.02 |
| C/N=C\COC(=O)Cl | -1.42 ± 0.02 |
| C=CN=C.O=C(O)Cl | -0.94 ± 0.02 |
| C=C=NC.O=C(O)Cl | -0.73 ± 0.02 |

---

Start: CC#CC1CO1.Cl

| product | reaction energy (eV) |
|---|---|
| CC(Cl)=C=CCO | -1.22 ± 0.02 |
| CC#CC(Cl)CO | -1.33 ± 0.02 |
| CC#CC(O)CCl | -1.34 ± 0.02 |
| C/C(Cl)=C\C1CO1 | -1.32 ± 0.02 |
| C/C=C(/Cl)C1CO1 | -1.23 ± 0.02 |
| CC#CCOCCl | -0.97 ± 0.02 |

---

Start: N/C=C(\C=O)PN

| product | reaction energy (eV) |
|---|---|
| N=C/C(=C\O)PN | +0.27 ± 0.02 |
| NC/C(C=O)=P/N | +0.15 ± 0.02 |
| N.N=CC(=P)C=O | +1.61 ± 0.02 |
| C=O.NC=C=PN | +2.06 ± 0.02 |
| N/C=C1/PNC1O | +0.91 ± 0.02 |
| N=CC(C=O)PN | +0.54 ± 0.02 |

---

Start: CCO.OC1CO1

| product | reaction energy (eV) |
|---|---|
| CCOCC(O)O | -1.42 ± 0.01 |
| CC(O)O.CC=O | -1.31 ± 0.01 |

---

Start: ClCC1NN1.FC1=CC(Br)S1

| product | reaction energy (eV) |
|---|---|
| N=CCCl.N=S1C(F)=CC1Br | +0.14 ± 0.03 |

---

Start: C#COC1=CON1F.COCC(S)S

| product | reaction energy (eV) |
|---|---|
| C=C(OC1=CON1F)SC(S)COC | -2.21 ± 0.04 |

---

Start: CC/C(C)=C\NC=O

| product | reaction energy (eV) |
|---|---|
| CC/C(C)=C\N=C\O | +0.44 ± 0.02 |
| C.C=C(C)/C=N/C=O | +1.13 ± 0.02 |
| CCC1(C)CN=CO1 | +0.05 ± 0.02 |
| C/C=C(/C)C=N.C=O | +1.70 ± 0.02 |